Calculated reactions and barriers (gas phase, electronic energies; products apart)

reactant: C[O:1][C@@:2]12CO[C@:3]1(C)[O:4]2
product: C[O:1][C:3]1(C)OC[C:2]1=[O:4]
bonds: broken O1–C2, C3–O4; formed O1–C3
reaction energy: -26.9 ± 0.3 kcal/mol
barrier: 20.7 ± 0.3 kcal/mol

reactant: CO[C@@:1]12C[O:2][C@:3]1(C)[O:4]2
product: CO[C:1]1([C:3](C)=[O:4])C[O:2]1
bonds: broken C1–O4, O2–C3; formed C1–O2
reaction energy: -20.7 ± 0.3 kcal/mol
barrier: 29.9 ± 0.3 kcal/mol

reactant: CO[C@@]12CO[C@:1]1([CH3:2])[O:3]2
product: COC1([OH:3])CO[C:1]1=[CH2:2]
bonds: broken C1–O3, C2–H4; formed O3–H4
reaction energy: -13.7 ± 0.3 kcal/mol
barrier: 39.5 ± 0.3 kcal/mol

reactant: CO[C@:1]12O[C@@:4]1(C)[O:3][CH2:2]2
product: CO[C:1](O[C:4](C)=[O:3])=[CH2:2]
bonds: broken C1–C4, C2–O3
reaction energy: -44.9 ± 0.3 kcal/mol
barrier: 51.3 ± 0.4 kcal/mol

* * *

reactant: OC/[C:1](O)=C\[S:2][S:3][CH2:4]F
product: F[CH:4]=[S:3].OC[CH:1](O)C=[S:2]
bonds: broken S2–S3, C4–H5; formed C1–H5
reaction energy: 24.7 ± 0.7 kcal/mol
barrier: 45.3 ± 0.6 kcal/mol

reactant: O/C(=C/[S:2][S:3]CF)[CH2:1]O
product: FC[SH:3].O/C(C=[S:2])=[CH:1]\O
bonds: broken C1–H4, S2–S3; formed S3–H4
reaction energy: 12.9 ± 0.6 kcal/mol
barrier: 47.4 ± 0.6 kcal/mol

reactant: OC/C(=C\[S:2][S:3]CF)[OH:1]
product: FC[SH:3].OCC(C=[S:2])=[O:1]
bonds: broken O1–H4, S2–S3; formed S3–H4
reaction energy: 20.7 ± 0.7 kcal/mol
barrier: 52.2 ± 0.6 kcal/mol

reactant: O/[C:2](C[OH:1])=[CH:3]/SSCF
product: O[C:2]1([CH2:3]SSCF)C[O:1]1
bonds: broken O1–H4; formed O1–C2, C3–H4
reaction energy: 11.1 ± 0.6 kcal/mol
barrier: 65.4 ± 0.6 kcal/mol

reactant: O/[C:3](=C/SSCF)[CH2:2][OH:1]
product: O/[CH:3]=C/SSCF.[O:1]=[CH2:2]
bonds: broken O1–H4, C2–C3; formed C3–H4
reaction energy: 22.7 ± 0.6 kcal/mol
barrier: 98.4 ± 0.6 kcal/mol

reactant: O[CH2:1]/[C:2](=C\SSCF)[OH:3]
product: FCSSC=[C:2]=[O:3].O[CH3:1]
bonds: broken C1–C2, O3–H4; formed C1–H4
reaction energy: 20.6 ± 0.6 kcal/mol
barrier: 102.9 ± 0.6 kcal/mol